Computed reactions and their energies (electronic energies, gas phase; reactants and products apart; closed-shell steps only; machine-learned potential, ±0.03 eV)

reactant: C=C(Cl)C(=O)Cl.O/N=C(/F)Cl
product: C=C(Cl)C(=O)O/N=C(/F)Cl.Cl
reaction energy: -0.23 eV

reactant: C=C(Cl)C(=O)Cl.O/N=C(/F)Cl
product: O/C(Cl)=C(/Cl)CO/N=C(/F)Cl
reaction energy: 0.08 eV

reactant: C=C(Cl)C(=O)Cl.O/N=C(/F)Cl
product: C[C@@](Cl)(C(=O)Cl)[C@](F)(Cl)N=O
reaction energy: -0.23 eV

reactant: C=C(Cl)C(=O)Cl.O/N=C(/F)Cl
product: C=C(Cl)C(O)(Cl)O/N=C(/F)Cl
reaction energy: -0.11 eV

reactant: C=C(Cl)C(=O)Cl.O/N=C(/F)Cl
product: O=C(Cl)C(Cl)CO/N=C(/F)Cl
reaction energy: -0.64 eV

reactant: N/C=C\C(N)=C\CO
product: N=C/C=C(/N)CCO
reaction energy: -0.08 eV

reactant: C=CN(S)C(O)O
product: C/C=N/S.O=CO
reaction energy: -0.28 eV

reactant: C=CN(S)C(O)O
product: C/C=N\S.O=CO
reaction energy: -0.26 eV

reactant: C=CN(S)C(O)O
product: C=CN(S)C=O.O
reaction energy: -0.12 eV

reactant: C=CN(S)C(O)O
product: C=CNS.O=CO
reaction energy: 0.00 eV

reactant: NC(O)=C=CO
product: NC(=O)/C=C/O
reaction energy: -1.72 eV

reactant: NC(O)=C=CO
product: C#CC(N)=O.O
reaction energy: -0.22 eV

reactant: NC(O)=C=CO
product: [NH3+]C(O)=C=C[O-]
reaction energy: 1.36 eV

reactant: NC(O)=C=CO
product: N/C(O)=C\C=O
reaction energy: -1.63 eV

reactant: NC(O)=C=CO
product: C#CC(=N)O.O
reaction energy: 0.25 eV

reactant: NC(O)=C=CO
product: N=C(O)/C=C/O
reaction energy: -1.25 eV

reactant: NC(O)=C=CO
product: NC#CC=O.O
reaction energy: 0.53 eV

reactant: C/C(CN)=C1\OC(O)C1=O
product: C/C(CN)=C(\O)C(=O)C=O
reaction energy: -0.45 eV

reactant: C/C(CN)=C1\OC(O)C1=O
product: CC(CN)C(=O)C(=O)C=O
reaction energy: -0.58 eV

reactant: C/C(CN)=C1\OC(O)C1=O
product: C/C(CN)=C(/C=O)OC=O
reaction energy: -0.68 eV

reactant: C=C(N)N(N)/C=C/C=O
product: C=C([NH-])/[N+](N)=C\CC=O
reaction energy: 1.73 eV

reactant: O[C@]1(Cl)C[C@H](N2CC2)C1
product: Cl.O=C1CC(N2CC2)C1
reaction energy: 0.35 eV

reactant: O[C@]1(Cl)C[C@H](N2CC2)C1
product: CC(CC(=O)Cl)N1CC1
reaction energy: -0.88 eV

reactant: O[C@]1(Cl)C[C@H](N2CC2)C1
product: ClC1=CC(N2CC2)C1.O
reaction energy: 0.94 eV

reactant: CCN1C=C[C@@H](O)[C@]1(C)SC
product: CCN(/C=C\C=O)C(C)SC
reaction energy: 0.24 eV

reactant: CCN1C=C[C@@H](O)[C@]1(C)SC
product: CC/N=C/C=C(/O)C(C)SC
reaction energy: 0.09 eV

reactant: CCN1C=C[C@@H](O)[C@]1(C)SC
product: CCN1C[C@H]2O[C@H]2[C@]1(C)SC
reaction energy: 0.62 eV

reactant: CCN1C=C[C@@H](O)[C@]1(C)SC
product: C=C.CS[C@]1(C)NC=C[C@H]1O
reaction energy: 0.92 eV